Computed barriers for different R in [R]C1CS1 with 1-methoxybutadiene (addition) (gas phase, no zero-point energy; relative to separate molecules; closed-shell steps only; lowest routes found; ±4 kJ/mol)

R = fluoro: C=C/C=C/OC.FC1CS1 → C/C=C\[C@H](OC)[C@@]1(F)CS1

| R | barrier (kJ/mol) | reaction energy (kJ/mol) |
|---|---|---|
| fluoro | 212 | -86 |
| trifluoromethoxy | 214 | -74 |
| hydroxymethyl | 239 | -84 |
| cyanomethyl | 238 | -92 |
| 2-thienyl | 204 | -85 |